Computed reactant, transition state and product (gas phase, no zero-point energy; machine-learned potential, ±3 kJ/mol)

CC(=O)C(O)NN=C=O → CC(=O)C=O.NN=C=O

Reactant (Å):
C -2.3 -0.1 0.7
C -0.8 -0.0 1.1
O -0.4 0.2 2.2
C 0.2 -0.3 -0.0
O -0.3 0.1 -1.3
N 1.4 0.5 0.3
N 2.5 -0.0 -0.3
C 2.8 -0.0 -1.5
O 3.1 -0.1 -2.6
H -2.9 -0.1 1.6
H -2.5 -1.1 0.2
H -2.5 0.7 0.0
H 0.4 -1.3 -0.1
H -0.2 1.0 -1.4
H 1.5 0.4 1.3

Transition state (Å), 177 kJ/mol above it:
C -2.3 -0.6 0.8
C -0.9 -0.1 1.0
O -0.5 0.4 2.1
C -0.0 -0.1 -0.2
O -0.5 0.7 -1.2
N 1.3 0.7 0.1
N 2.5 0.1 -0.3
C 2.8 -0.1 -1.4
O 3.2 -0.5 -2.5
H -2.9 -0.5 1.7
H -2.3 -1.6 0.4
H -2.7 0.1 0.0
H 0.3 -1.1 -0.5
H 0.7 1.4 -0.7
H 1.3 0.9 1.1

Product (Å), at 53 kJ/mol:
C -2.8 -0.5 0.7
C -1.4 -0.2 0.5
O -0.6 0.2 1.3
C -0.9 -0.6 -0.9
O -1.6 -0.9 -1.8
N 2.2 1.3 0.5
N 2.6 0.1 -0.3
C 3.5 0.1 -1.1
O 4.3 -0.1 -1.9
H -3.1 -0.2 1.7
H -3.1 -1.6 0.6
H -3.5 0.0 -0.0
H 0.2 -0.4 -1.0
H 2.8 1.4 1.2
H 1.3 1.0 0.9

Bond lengths, start to saddle to product (Å; atoms in order): C4–N6 1.44, 1.53, 3.79; O5–H14 0.96, 1.41, 5.85; N6–H14 2.39, 1.20, 1.01


COC(C)(CCl)NO → C/C(CCl)=N\O.CO (loss of methanol)

Reactant (Å):
C -2.1 0.4 -0.2
O -1.1 -0.5 -0.5
C 0.3 -0.2 -0.2
C 0.4 0.6 1.1
C 0.8 0.6 -1.4
Cl 2.4 1.3 -1.1
N 1.0 -1.4 -0.1
O 0.6 -2.2 1.0
H -1.9 1.4 -0.7
H -2.2 0.6 0.9
H -3.0 0.0 -0.6
H -0.1 0.1 1.9
H 1.4 0.7 1.4
H -0.0 1.6 1.0
H 0.1 1.4 -1.6
H 0.8 -0.1 -2.2
H 0.7 -2.0 -0.9
H 1.5 -2.3 1.5

Transition state (Å), 211 kJ/mol above it:
C -2.2 0.0 -1.4
O -1.1 -0.5 -0.7
C 0.7 0.0 0.4
C 0.4 0.4 1.8
C 0.9 1.1 -0.7
Cl 2.5 1.9 -0.2
N 1.0 -1.2 -0.0
O 0.8 -2.1 1.1
H -2.0 -0.1 -2.5
H -2.3 1.1 -1.2
H -3.1 -0.5 -1.1
H -0.3 -0.3 2.2
H 1.4 0.3 2.3
H 0.1 1.4 1.9
H 0.2 1.8 -0.6
H 1.0 0.7 -1.6
H 0.1 -1.3 -0.7
H 1.5 -2.8 0.8

Product (Å), at -14 kJ/mol:
C -1.6 -1.0 -2.8
O -0.9 -0.0 -2.1
C 0.6 0.4 1.0
C 0.8 0.5 2.5
C 0.7 1.6 0.2
Cl 2.3 2.4 0.4
N 0.4 -0.7 0.4
O 0.3 -1.8 1.3
H -1.0 -1.6 -3.5
H -2.3 -0.5 -3.5
H -2.2 -1.7 -2.2
H -0.1 0.0 3.0
H 1.6 -0.1 2.8
H 0.9 1.5 2.9
H -0.0 2.4 0.6
H 0.5 1.4 -0.8
H -0.5 -0.5 -1.4
H 0.2 -2.5 0.7

Changing bonds at start, saddle and product (Å; atoms numbered as listed): O2–C3 1.43, 2.10, 3.55; N7–H17 1.02, 1.15, 2.01; O2–H17 2.35, 1.43, 0.97


C/N=C(\CB(O)O)B(O)O → C/N=C(\C)B(O)O.O=BO

Reactant (Å):
C 0.1 1.1 -0.3
C 0.5 -0.2 0.3
N 1.1 -1.2 -0.3
C 1.4 -1.1 -1.7
B -1.5 1.1 -0.5
O -2.0 1.3 -1.7
O -2.3 1.1 0.6
B 0.3 -0.5 1.9
O -0.4 0.4 2.6
O 0.7 -1.7 2.4
H 0.6 1.2 -1.2
H 0.4 1.9 0.4
H 2.1 -0.4 -1.9
H 1.8 -2.1 -2.0
H 0.5 -0.9 -2.3
H -1.4 1.3 -2.4
H -1.9 1.0 1.4
H -0.5 0.1 3.5
H 1.2 -2.2 1.7

Transition state (Å), 275 kJ/mol above it:
C 0.2 1.1 -0.4
C 0.5 -0.2 0.2
N 1.0 -1.2 -0.4
C 1.2 -1.1 -1.9
B -1.8 1.1 -0.4
O -2.1 1.2 -1.7
O -2.3 1.1 0.8
B 0.4 -0.5 1.8
O -0.3 0.4 2.5
O 0.9 -1.6 2.3
H 0.8 1.3 -1.2
H 0.2 1.9 0.3
H 1.9 -0.4 -2.1
H 1.5 -2.1 -2.3
H 0.2 -0.9 -2.4
H -0.8 1.1 -1.4
H -1.7 1.0 1.5
H -0.3 0.2 3.5
H 1.2 -2.2 1.6

Product (Å), at 70 kJ/mol:
C 0.4 1.0 -0.6
C 0.7 -0.3 0.1
N 1.3 -1.2 -0.5
C 1.7 -1.1 -1.9
B -2.9 1.3 -0.0
O -3.2 1.1 -1.2
O -2.7 1.5 1.2
B 0.3 -0.6 1.6
O -0.6 0.2 2.3
O 0.7 -1.7 2.1
H 1.2 1.4 -1.1
H 0.0 1.8 0.1
H 2.5 -0.3 -1.9
H 2.1 -2.0 -2.2
H 0.9 -0.7 -2.5
H -0.4 0.9 -1.3
H -1.9 1.1 1.6
H -0.7 -0.1 3.2
H 1.2 -2.2 1.5

Bond lengths, start to saddle to product (Å; atoms in order): C1–B5 1.60, 1.97, 3.34; O6–H16 0.96, 1.34, 2.73; C1–H16 2.64, 1.37, 1.09